Calculated relative energies of isomers, kcal/mol (gas phase, electronic energies; best shapes found; ±0.6 kcal/mol)

C=NO[C@H](C=N)[C@@H](F)CO < N=C[C@H]1ONCOC[C@@H]1F < O=NCN/C=C/C(F)CO
0.0, 0.3, 11.2

C/C=C1/CN=C(C)O1 < C/C=C/C=N\C(C)=O < C/C=C\C=N\C(C)=O < CC=C=CNC(C)=O < CCC=C=NC(C)=O < CC=C=C/N=C(\C)O < C=C([O-])/[NH+]=C/C=C/C < C#CC(C)OC(C)=N < C=C(O)NC=C=CC
0.0, 4.0, 4.1, 13.3, 15.3, 25.8, 31.8, 32.4, 38.5